Calculated reactions and barriers (gas phase, no zero-point energy; products apart; from a machine-learned potential)

CCN[C:1]1=C([SiH3])[CH2:2]1 → CCN[C:1]C([SiH3])=[CH2:2] (ring opening): broken C1–C2; activation energy 43 ± 1 kcal/mol   reaction energy 6 ± 1 kcal/mol

[SiH3][C:2]1=C(NC[CH3:1])[CH2:3]1 → [SiH3][CH:2]1C(=[CH2:3])NC[CH2:1]1 (rearrangement): broken C1–H4, C2–C3; formed C1–C2, C2–H4; activation energy 53 ± 1 kcal/mol   reaction energy -39 ± 1 kcal/mol

[SiH3][C:4]1=C([NH:3][CH2:2][CH3:1])C1 → [CH2:1]=[CH2:2].[SiH3][CH:4]1CC1=[NH:3] (loss of ethylene): broken C1–H5, C2–N3; formed C4–H5; activation energy 56 ± 1 kcal/mol   reaction energy 15 ± 1 kcal/mol

CCNC1=[C:1]([SiH3:2])[CH2:3]1 → CCNC(=[C:1]=[SiH2:2])[CH3:3] (rearrangement): broken C1–C3, Si2–H4; formed C3–H4; activation energy 63 ± 2 kcal/mol   reaction energy -2 ± 1 kcal/mol

CC[NH:1][C:2]1=C([SiH3])[CH2:3]1 → CC/[N:1]=[CH:2]\C([SiH3])=[CH2:3] (rearrangement): broken N1–H4, C2–C3; formed C2–H4; activation energy 72 ± 1 kcal/mol   reaction energy -20 ± 1 kcal/mol

[SiH3]C1=C([NH:3][CH2:2][CH3:1])C1 → [CH2:1]=[CH2:2].[SiH3]C1=C([NH2:3])C1 (loss of ethylene): broken C1–H4, C2–N3; formed N3–H4; activation energy 84 ± 1 kcal/mol   reaction energy 22 ± 1 kcal/mol


CC(C)OC(=[CH2:1])[N:2](C)[O:3][CH3:4] → CC(C)O/C([CH3:1])=[N:2]/C.[O:3]=[CH2:4] (loss of formaldehyde): broken N2–O3, C4–H5; formed C1–H5; activation energy 37 ± 1 kcal/mol   reaction energy -34 ± 1 kcal/mol

CON(C)C(=[CH2:1])[O:2][CH:3](C)[CH3:4] → CON(C)C([CH3:1])=[O:2].C[CH:3]=[CH2:4] (loss of propene): broken O2–C3, C4–H5; formed C1–H5; activation energy 43 ± 1 kcal/mol   reaction energy -4 ± 1 kcal/mol

C=C(OC(C)C)[N:1]([CH3:2])[O:3]C → C=C(OC(C)C)[N:1]=[CH2:2].C[OH:3] (loss of methanol): broken N1–O3, C2–H4; formed O3–H4; activation energy 56 ± 1 kcal/mol   reaction energy -18 ± 1 kcal/mol

C=C(N(C)OC)[O:1][CH:2](C)[CH3:3] → C=C(N(C)OC)[OH:1].C[CH:2]=[CH2:3] (loss of propene): broken O1–C2, C3–H4; formed O1–H4; activation energy 65 ± 1 kcal/mol   reaction energy 18 ± 1 kcal/mol

C=C(OC(C)C)[N:1](C)[O:2][CH3:3] → C=C(OC(C)C)[N:1](C)[CH2:3][OH:2] (rearrangement): broken N1–O2, C3–H4; formed N1–C3, O2–H4; activation energy 75 ± 2 kcal/mol   reaction energy -41 ± 1 kcal/mol

CON(C)[C:2](=[CH2:1])[O:3]C(C)C → CC(C)[OH:3].CON(C)[C:2]#[CH:1] (fragmentation): broken C1–H4, C2–O3; formed O3–H4; activation energy 84 ± 1 kcal/mol   reaction energy 41 ± 1 kcal/mol


Cl[C:3](C(=[O:1])[OH:2])=[O:4] → Cl[C:3]1([OH:4])C(=[O:2])[O:1]1 (rearrangement): broken O2–H5; formed O1–C3, O4–H5; activation energy 43 ± 1 kcal/mol   reaction energy 36 ± 1 kcal/mol

O=[C:1](O)[C:2](=O)[Cl:3] → O=[C:1](O)[Cl:3].[O+]#[C-:2] (loss of carbon monoxide): broken C1–C2, C2–Cl3; formed C1–Cl3; activation energy 45 ± 1 kcal/mol   reaction energy 2 ± 1 kcal/mol